Loss of formaldehyde, calculated barrier and reaction energy (electronic energies, gas phase; products apart; closed-shell steps only)

barrier, reaction energy in kcal/mol
CC(=O)OCOC(C)=O → C=O.CC(=O)OC(C)=O: 41.4 ± 0.4, +26.1 ± 0.4
C=C(C)C(CF)OC → C=O.CC(C)=CCF: 50.6 ± 0.6, +9.6 ± 0.6
CC(=O)OCN → C=O.CC(N)=O: 52.8 ± 0.4, +19.4 ± 0.4
CCC(=C=O)SCO → C=O.CCC(S)=C=O: 54.6 ± 0.6, +19.8 ± 0.6
CC(=O)OCS → C=O.CC(=O)S: 56.8 ± 0.5, +25.8 ± 0.4
CCC=C=C(C#N)CO → C=O.CCC=C=C=C=N: 57.1 ± 0.6, +50.5 ± 0.6
C/C=C/[C@H](Br)[C@H](C)NOC → C/C=C/[C@H](Br)[C@H](C)N.C=O: 61.1 ± 2.1, -22.4 ± 0.7
CNCC(=O)COC → C=C(O)CNC.C=O: 61.6 ± 0.6, +18.4 ± 0.6
CC(=O)NCOC(C)=O → C=O.CC(=O)NC(C)=O: 69.5 ± 0.6, +24.6 ± 0.6
COC(C)=O → C=O.CC=O: 81.6 ± 0.2, +35.9 ± 0.2
BNC(=C=C(C)N)CO → BNC=C=C(C)N.C=O: 90.1 ± 0.6, +20.5 ± 0.6
C=NC/C(=C\CO)CO → C=NCC(=C)CO.C=O: 90.2 ± 0.6, +18.9 ± 0.6
CN(S)C(F)CCO → C=O.CC(F)N(C)S: 96.0 ± 0.6, +18.6 ± 0.6
COC(=O)COC(C)=O → C=O.CC(=O)OC[C]O: 106.8 ± 0.4, +85.9 ± 0.4
COC(C)=O → C=O.C[C]O: 107.4 ± 0.2, +86.8 ± 0.2